Calculated reaction energies (gas phase, electronic energies; reactants and products apart; closed-shell steps only)

**CC[Si@]1(C)N(C)[C@]1(C)Cl**
- CC/[Si](C)=[N+](/C)[C-](C)Cl: ΔE +28.4 ± 0.6 kcal/mol
- C=C(Cl)[Si](C)(CC)NC: ΔE -21.0 ± 0.6 kcal/mol
- CC[Si]1(C)N=C1C.CCl: ΔE +17.4 ± 0.6 kcal/mol
**CC[C@](C=S)(OC)S[C@@H](N)O**
- CCC(C=S)(OC)SC=O.N: ΔE +7.9 ± 0.8 kcal/mol
- CCC(C=S)(OC)SC=N.O: ΔE +13.5 ± 0.8 kcal/mol
- C/C=C(/C=S)SC(N)O.CO: ΔE +12.0 ± 0.8 kcal/mol
**O=[N+]([O-])N[C@H]1C[C@@H](S)CO1**
- [O-]/[N+](O)=N\[C@H]1C[C@@H](S)CO1: ΔE +8.8 ± 0.7 kcal/mol
- N=[N+]([O-])O[C@H]1C[C@@H](S)CO1: ΔE +12.0 ± 0.7 kcal/mol
- N=C1CC(S)CO1.O=NO: ΔE -9.3 ± 0.7 kcal/mol
- N=[N+]([O-])O.SC1C=COC1: ΔE +30.0 ± 0.7 kcal/mol
**C=CCCC(C=C)c1ccc(N)cc1**
- C=CCCC(C=C)C1=CCC(=N)C=C1: ΔE +26.8 ± 1.0 kcal/mol
**CC#CN(C)N.NN=C=C=O**
- CC#CN(C)NC(O)=C=NN: ΔE -14.5 ± 0.8 kcal/mol
**C[C@H]1C[C@H](C)C1(C)C#N**
- C=CCC(C)C(C)=C=N: ΔE +27.9 ± 0.6 kcal/mol
- C/C=C(\C)C#N.C=CC: ΔE +21.8 ± 0.6 kcal/mol
- C=CC[C@H](C)[C@@H](C)C#N: ΔE +1.2 ± 0.6 kcal/mol
- C[C@H]1C[C@@H]2CC(=N)[C@@]21C: ΔE +24.3 ± 0.6 kcal/mol
- C[C@H]1C[C@@]2(C)C(=N)[C@@]12C: ΔE +36.1 ± 0.6 kcal/mol
**C/C(C(=O)C=O)=C(/O)CN**
- C/C(C(=O)CN)=C(/O)C=O: ΔE -2.9 ± 0.7 kcal/mol
**C=C1C=NC(=S)CC1CC**
- C=C1C=N[C@]2(S)CC[C@H]1C2: ΔE -7.3 ± 0.7 kcal/mol
**C1CSP1.CC(C)(N)C#N**
- CC(C)(N)C(=N)P1CCS1: ΔE -13.4 ± 0.7 kcal/mol
- CC(C)(C#N)NPCCS: ΔE -9.6 ± 0.7 kcal/mol
**CCC(Br)CN**
- Br.C/C=C/CN: ΔE +22.6 ± 0.5 kcal/mol
- Br.CC/C=C/N: ΔE +19.0 ± 0.5 kcal/mol
- CCCC(N)Br: ΔE -3.9 ± 0.4 kcal/mol
- CC(Br)CCN: ΔE +0.9 ± 0.4 kcal/mol
- C=N.CCCBr: ΔE +24.5 ± 0.4 kcal/mol
- CCC(C)(N)Br: ΔE -7.6 ± 0.4 kcal/mol
**C=CCCC(C=C)c1cccs1**
- C=C1CC[C@H](c2cccs2)[C@H]1C: ΔE -21.1 ± 0.8 kcal/mol
**C=CCCC(C=C)[Si](C)(C)C**
- C[Si](C)(C)C1CC=CCCC1: ΔE -16.7 ± 0.8 kcal/mol
- C=CCC/C=C/C.C=[Si](C)C: ΔE +50.4 ± 0.8 kcal/mol
- C.C=CCCC(C=C)=[Si](C)C: ΔE +45.2 ± 0.8 kcal/mol
- C=CCCC1CCC[Si]1(C)C: ΔE -11.4 ± 0.8 kcal/mol